Loss of methylamine, calculated (electronic energies, gas phase; products apart; closed-shell steps only)

barrier, reaction energy in kcal/mol
CNNC(C)C>>CC(C)=N.CN  67.5 ± 2.0  -10.5 ± 0.4
CN[C@H]1C[C@H](C)C(C)(C)O1>>CC1C=COC1(C)C.CN  69.1 ± 0.7  22.2 ± 0.7
CNC1(C)C/C(=C/SC)N1>>CN.CS/C=C1/CC(C)=N1  54.0 ± 0.7  20.8 ± 0.7
CNC(CS)C(C)(C)Cl>>CC(C)(Cl)/C=C/S.CN  61.8 ± 0.6  18.8 ± 0.6